Calculated barriers (gas phase, no zero-point energy; relative to separate molecules; closed-shell steps only)

# C#C.F
→ C=CF: activation energy 2.22 ± 0.01 eV

---

# O=C=C1C=C2OCC1O2
→ O=C=C1[C@H]2[C]O[C@@H]1CO2: activation energy 0.59 ± 0.09 eV
→ O=C1C=C2C(=O)CC2O1: activation energy 0.90 ± 0.09 eV

---

# N#Cc1ccc(C(=O)CCC=O)cc1
→ N#Cc1ccc(C2(O)CC=CO2)cc1: activation energy 1.92 ± 0.04 eV

---

# C=C1N2CC12N
→ C=NC(=C)[C]N: activation energy 1.03 ± 0.02 eV
→ C=C=NC(=C)N: activation energy 1.26 ± 0.02 eV
→ CC1=NCC1=N: activation energy 1.34 ± 0.02 eV
→ C=C1N=CC1N: activation energy 1.83 ± 0.02 eV
→ C=C1NCC1=N: activation energy 2.51 ± 0.02 eV

---

# C#CCl.P
→ PC#CCl.[H][H]: activation energy 4.21 ± 0.01 eV

---

# C#CC=O.CCO
→ C#CC(O)OCC: activation energy 1.40 ± 0.01 eV
→ CCOC=C=CO: activation energy 1.42 ± 0.01 eV
→ C=C(C=O)OCC: activation energy 1.72 ± 0.01 eV
→ CCO/C=C/C=O: activation energy 1.74 ± 0.01 eV
→ C#C.CCOC=O: activation energy 2.23 ± 0.01 eV
→ CC/C(C=O)=C\O: activation energy 2.84 ± 0.01 eV
→ CC(O)C=C=CO: activation energy 2.94 ± 0.01 eV
→ OC=C=CCCO: activation energy 2.96 ± 0.01 eV